Calculated reaction path (electronic energies, gas phase; ±0.8 kcal/mol)

C=C(O)[C@]1(N)C[C@@](C)(O)[C@@H]1O → C/C(O)=C(/N)CC(C)(O)C=O

Start (Å)
C -0.11 -1.03 -2.58
C -0.89 -0.26 -1.81
O -2.23 -0.14 -1.99
C -0.46 0.50 -0.60
N -1.06 1.82 -0.63
C 1.04 0.61 -0.24
C 0.70 0.28 1.23
C 1.62 -0.64 1.99
O 0.51 1.51 1.90
C -0.67 -0.30 0.75
O -0.64 -1.70 0.61
H 0.95 -1.08 -2.41
H -0.52 -1.59 -3.41
H -2.49 -0.63 -2.78
H -2.07 1.74 -0.68
H -0.83 2.31 0.22
H 1.64 -0.18 -0.69
H 1.48 1.58 -0.42
H 1.22 -0.84 2.98
H 1.74 -1.59 1.47
H 2.60 -0.16 2.10
H 0.18 1.32 2.79
H -1.54 0.01 1.33
H -0.63 -1.92 -0.32

Saddle point (Å), 23.7 kcal/mol above the start
C -0.31 -1.40 -2.00
C -0.89 -0.15 -1.76
O -2.15 0.12 -2.17
C -0.42 0.73 -0.76
N -1.08 1.97 -0.62
C 1.02 0.74 -0.26
C 0.71 0.26 1.15
C 1.73 -0.61 1.83
O 0.42 1.43 1.92
C -0.61 -0.45 0.76
O -0.57 -1.72 0.50
H 0.77 -1.45 -2.04
H -0.81 -2.04 -2.72
H -2.46 -0.61 -2.71
H -2.08 1.89 -0.77
H -0.90 2.37 0.29
H 1.63 0.01 -0.79
H 1.49 1.72 -0.32
H 1.39 -0.90 2.83
H 1.89 -1.52 1.26
H 2.67 -0.06 1.93
H 0.11 1.15 2.78
H -1.53 -0.05 1.21
H -0.50 -1.83 -0.72

Product (Å), -15.0 kcal/mol from the start
C -0.64 -1.44 -2.13
C -1.02 -0.04 -1.76
O -2.19 0.42 -2.35
C -0.39 0.81 -0.94
N -0.84 2.13 -0.78
C 0.86 0.47 -0.19
C 0.63 0.13 1.29
C 1.92 -0.30 1.96
O 0.09 1.29 1.90
C -0.41 -0.99 1.35
O -0.15 -2.15 1.15
H 0.28 -1.76 -1.64
H -0.49 -1.52 -3.21
H -2.48 -0.22 -2.99
H -1.77 2.26 -1.14
H -0.79 2.43 0.19
H 1.37 -0.38 -0.64
H 1.55 1.32 -0.22
H 1.76 -0.47 3.03
H 2.28 -1.23 1.52
H 2.68 0.47 1.83
H 0.15 1.20 2.85
H -1.43 -0.65 1.58
H -1.42 -2.14 -1.84

Changing bonds at start, saddle and product (Å; atoms numbered as listed): C4–C10 1.58, 1.94, 2.91; O11–H24 0.96, 1.23, 3.25; C1–H24 2.48, 1.36, 1.09